Calculated relative energies of isomers, kJ/mol (gas phase, electronic energies; best shapes found; machine-learned potential)

N=C1C(=O)COC(N)=C1O  0
N=C1C(=O)C(N)OC=C1O  31 ± 3
N=C1C(=O)COC(N)C1=O  48 ± 3
N=COCC(=O)C(N)=C=O  65 ± 3
N=CC(=O)C(=N)C(=O)CO  75 ± 3
N=C(C(=O)C=O)/C(O)=C/N  76 ± 3
N#CC(=O)C(N)OC[C]O  285 ± 3

CC[C@@]1(O)C[C@@H](C)CO1  0
CCC1(OC)CCCO1  52 ± 2
C=CCC(O)(CC)OC  98 ± 2

NOC1=C([O-])N=C(C#[S+])CC1  0
NOC1(C(=O)N=C=C=S)CC1  68 ± 9
[O-]C1=NC(=C=S)[NH2+]OC12CC2  100 ± 9

CC#CC(O)(F)F  0
CC(F)=C=C(O)F  56 ± 2
CC(F)(F)C#CO  69 ± 2